Calculated barriers for different R in [R]C=CC#N with water (addition) (gas phase, no zero-point energy; relative to separate molecules; closed-shell steps only; lowest routes found; machine-learned potential)

R = difluoromethyl: N#C/C=C\C(F)F.O → N=C(O)/C=C\C(F)F

R,barrier / kJ/mol,reaction energy / kJ/mol
vinyl,239 ± 2,-31 ± 2
ethynyl,242 ± 2,-34 ± 2
phenyl,244 ± 3,-20 ± 3
allyl,241 ± 2,-29 ± 2
H,231 ± 2,-43 ± 1
chloromethyl,238 ± 2,-34 ± 2
methoxymethyl,243 ± 2,-35 ± 2
methylsulfinyl,231 ± 2,-44 ± 2
difluoromethyl,236 ± 2,-39 ± 2